Substituent effects on [R]C(C)=O with water (addition), computed (gas phase, electronic energies; relative to separate molecules; lowest routes found)

R = acetyl: CC(=O)C(C)=O.O → CC(=O)C(C)(O)O

| R | barrier (kJ/mol) | reaction energy (kJ/mol) |
|---|---|---|
| acetyl | 138 ± 1 | -45 ± 1 |
| methylsulfinyl | 125 ± 2 | -52 ± 2 |
| trifluoromethoxy | 172 ± 3 | -9 ± 3 |
| tert-butyl | 154 ± 2 | -31 ± 1 |
| methyl | 158 ± 1 | -35 ± 1 |
| H | 154 ± 1 | -45 ± 1 |
| methoxy | 179 ± 1 | +18 ± 1 |
| dihydroxyboryl | 151 ± 2 | -29 ± 2 |